Computed reactions, easiest found (gas phase, electronic energies; products apart; closed-shell steps only)

reaction, barrier, reaction energy (kJ/mol)
C=NCSC=C=O>>C=NCC(=O)C=S,119 ± 2,-2 ± 2
C=NCSC=C=O>>C=NCC1SC1=O,129 ± 2,-15 ± 2
C=NCSC=C=O>>O=CC1CN=CS1,201 ± 2,-112 ± 2
C=NCSC=C=O>>C=N/C=[S+]\C=C\[O-],204 ± 2,+92 ± 2
C=NCSC=C=O>>CN1C[S+]1C#C[O-],209 ± 2,+190 ± 2
C=NCSC=C=O>>C#CO.C=NC=S,274 ± 2,+207 ± 2
C=NCSC=C=O>>C=C=O.C=NC=S,281 ± 2,+66 ± 2
C[C@H]1NO[C@]1(N)C=O>>CC(N[O-])C(=[NH2+])C=O,95 ± 2,+31 ± 9
C[C@H]1NO[C@]1(N)C=O>>C[C@H]1NO[C@@H]2O[C@@]21N,100 ± 2,-7 ± 2
C[C@H]1NO[C@]1(N)C=O>>CC=N.NC(=O)C=O,143 ± 2,-187 ± 2
C[C@H]1NO[C@]1(N)C=O>>CC(NO)C(=N)C=O,231 ± 2,-36 ± 2
C[C@H]1NO[C@]1(N)C=O>>C[C@H]1NO[C@@]12N[C@@H]2O,254 ± 2,+97 ± 2
C=CN(CC)NS>>C/C=[N+](/CC)N[S-],89 ± 2,+45 ± 2
C=CN(CC)NS>>C=C[NH+](CC)N[S-],143 ± 2,+116 ± 2
C=CN(CC)NS>>C/C=N\CC.N=S,175 ± 2,+50 ± 9
C=CN(CC)NS>>CCN1CCSN1,248 ± 9,-66 ± 2
C=CN(CC)NS>>C/C=N\NS.C=C,248 ± 2,+65 ± 2
C=CN(CC)NS>>C=C.C=CNNS,342 ± 2,+98 ± 2
CCC(CC)=C(S)NC>>CCC(CC)=C([S-])[NH2+]C,116 ± 3,+61 ± 3
CCC(CC)=C(S)NC>>CCC(=C=NC)CC.S,222 ± 3,+99 ± 3
CCC(CC)=C(S)NC>>C.C=C(CC)/C(S)=N/C,278 ± 3,+43 ± 3
CCC(CC)=C(S)NC>>CCC1(CC)C(S)N1C,318 ± 3,+55 ± 3
CCC(CC)=C(S)NC>>CCC1(CC)NC1(C)S,356 ± 9,+20 ± 3
C[C@H](O)[C@](S)([C@@H]1[BH2-][NH2+]1)N(C)C>>C[C@H](O)[C@](S)(CBN)N(C)C,194 ± 3,-166 ± 3
C[C@H](O)[C@](S)([C@@H]1[BH2-][NH2+]1)N(C)C>>[BH3-]/[NH+]=C/[C@@](S)([C@H](C)O)N(C)C,211 ± 3,+28 ± 3
C[C@H](O)[C@](S)([C@@H]1[BH2-][NH2+]1)N(C)C>>CCO.CN(C)C(=S)C1[BH2-][NH2+]1,297 ± 3,-11 ± 3
C[C@H](O)[C@](S)([C@@H]1[BH2-][NH2+]1)N(C)C>>C.CN(C)[C@](S)(C=O)[C@@H]1[BH2-][NH2+]1,367 ± 3,+41 ± 3
CC#CB(N)OCCN>>C=CN.CC#CB(N)O,317 ± 3,+37 ± 3
CC#CB(N)OCCN>>CC1=CB(N)OC1CN,335 ± 9,-114 ± 3